Calculated relative energies of isomers, eV (gas phase, electronic energies; best shapes found; ±0.02 eV)

isomer,energy
CSC(=O)COC(C)N,0.00
COC(=S)COC(C)N,0.58
CS/C(O)=C/OC(C)N,0.62

isomer,energy
CC(=O)C/C=[NH+]/[BH2-]O,0.00
[O-]B[NH2+]CCC1CO1,0.64
O[BH2-]/[NH+]=C/C=C/CO,0.66
C=C[NH+]([BH2-]O)CC=O,0.96
O[BH2-]/[NH+]=C/CC1CO1,1.23
O[BH2-][NH+]1CC2CC1O2,1.32

isomer,energy
CC/C=N/C(O)OC,0.00
CC/C(COC)=N\O,1.29
CCC(C=O)N(C)O,1.29
C/C=C\C(NO)OC,1.89
CCC(COC)N=O,2.07
CC[C@@H]1[C@H](OC)N1O,2.20

isomer,energy
C=C(C(=N)F)C(C)CC(C)=S,0.00
C=C(C(=N)F)C(C)/C=C(/C)S,0.02
CC(=S)[C@@H]1C[C@@H](C(=N)F)[C@@H]1C,0.14